Lowest calculated barriers found (electronic energies, gas phase; reactants and products apart; closed-shell steps only)

Reactant: C=C(O)C(F)(CC)CCN
Product: CCC(F)(CCN)C(C)=O
Reaction energy: -10.9 ± 0.7 kcal/mol
Barrier: 59.9 ± 0.7 kcal/mol

Reactant: C=C(O)C(F)(CC)CCN
Product: CC/C(=C\CN)C(C)=O.F
Reaction energy: 2.9 ± 0.7 kcal/mol
Barrier: 74.7 ± 0.7 kcal/mol

Reactant: C=C(O)C(F)(CC)CCN
Product: C#CC(F)(CC)CCN.O
Reaction energy: 32.7 ± 0.7 kcal/mol
Barrier: 82.7 ± 0.7 kcal/mol

Reactant: C=C(O)C(F)(CC)CCN
Product: C=C(O)C(C)(F)CC.C=N
Reaction energy: 20.6 ± 0.7 kcal/mol
Barrier: 88.0 ± 2.1 kcal/mol

Reactant: C=C(O)C(F)(CC)CCN
Product: C=C=O.CCC(F)CCN
Reaction energy: 17.9 ± 0.7 kcal/mol
Barrier: 96.7 ± 0.7 kcal/mol

Reactant: C=C(O)C(F)(CC)CCN
Product: NCC[C@]1(F)CCC[C@@H]1O
Reaction energy: -16.4 ± 0.7 kcal/mol
Barrier: 116.4 ± 0.8 kcal/mol

Reactant: C#CCNNC.O=C1NON1Br
Product: CNNCC1=CC(=O)NON1Br
Reaction energy: -58.0 ± 0.9 kcal/mol
Barrier: 35.8 ± 0.8 kcal/mol

Reactant: C#CCNNC.O=C1NON1Br
Product: C#CCNN(C)C1(O)NON1Br
Reaction energy: -10.9 ± 0.9 kcal/mol
Barrier: 38.4 ± 0.9 kcal/mol

Reactant: C1=CO[C@H]2CO[C@H]2C=1
Product: C#C/C=C/OCC=O
Reaction energy: -27.9 ± 0.3 kcal/mol
Barrier: 30.0 ± 0.3 kcal/mol

Reactant: C1=CO[C@H]2CO[C@H]2C=1
Product: C#CC=O.C1=COC1
Reaction energy: 10.5 ± 0.3 kcal/mol
Barrier: 40.7 ± 0.3 kcal/mol

Reactant: C1=CO[C@H]2CO[C@H]2C=1
Product: C=COC=C=CC=O
Reaction energy: -28.5 ± 0.3 kcal/mol
Barrier: 58.5 ± 0.4 kcal/mol

Reactant: C1=CO[C@H]2CO[C@H]2C=1
Product: OCC1C=C=C=CO1
Reaction energy: 13.3 ± 0.3 kcal/mol
Barrier: 69.5 ± 0.3 kcal/mol

Reactant: CC/C=N/N=C(\C)OC
Product: C=C([N-]/[NH+]=C/CC)OC
Reaction energy: 32.2 ± 0.6 kcal/mol
Barrier: 44.2 ± 0.6 kcal/mol

Reactant: CC/C=N/N=C(\C)OC
Product: CC[C@H]1N=N[C@]1(C)OC
Reaction energy: 22.2 ± 0.6 kcal/mol
Barrier: 48.3 ± 0.7 kcal/mol

Reactant: CC/C=N/N=C(\C)OC
Product: C/C=C/N/N=C(\C)OC
Reaction energy: 10.7 ± 0.6 kcal/mol
Barrier: 69.0 ± 0.6 kcal/mol

Reactant: CC/C=N/N=C(\C)OC
Product: CC/C=N/N1CC1OC
Reaction energy: 33.1 ± 0.6 kcal/mol
Barrier: 87.9 ± 2.1 kcal/mol

Reactant: CC/C=N/N=C(\C)OC
Product: CCC/N=N/C1(C)CO1
Reaction energy: 22.3 ± 0.6 kcal/mol
Barrier: 107.9 ± 0.7 kcal/mol

Reactant: [O-][N+]#CC1CCC1
Product: O/N=C1/[C@@H]2CC[C@H]12
Reaction energy: 15.3 ± 0.5 kcal/mol
Barrier: 66.0 ± 0.6 kcal/mol

Reactant: [O-][N+]#CC1CCC1
Product: ON=C=C1CCC1
Reaction energy: 10.6 ± 0.5 kcal/mol
Barrier: 70.0 ± 0.5 kcal/mol

Reactant: [O-][N+]#CC1CCC1
Product: ON=C1[C@@H]2C[C@H]1C2
Reaction energy: 17.5 ± 0.5 kcal/mol
Barrier: 75.3 ± 0.5 kcal/mol

Reactant: N[C@H](O)N[C@H](N)O
Product: N.NC(O)NC=O
Reaction energy: -3.2 ± 0.5 kcal/mol
Barrier: 38.3 ± 0.5 kcal/mol

Reactant: N[C@H](O)N[C@H](N)O
Product: N/C=N\C(N)O.O
Reaction energy: 4.7 ± 0.5 kcal/mol
Barrier: 43.6 ± 0.5 kcal/mol

Reactant: N[C@H](O)N[C@H](N)O
Product: N=CNC(N)O.O
Reaction energy: 2.9 ± 0.5 kcal/mol
Barrier: 49.2 ± 0.5 kcal/mol

Reactant: N[C@H](O)N[C@H](N)O
Product: N.NC(O)/N=C/O
Reaction energy: 7.9 ± 0.5 kcal/mol
Barrier: 51.7 ± 0.5 kcal/mol

Reactant: N[C@H](O)N[C@H](N)O
Product: N=CO.NC(N)O
Reaction energy: 9.1 ± 0.5 kcal/mol
Barrier: 58.9 ± 0.5 kcal/mol